Calculated relative energies of isomers, kJ/mol (electronic energies, gas phase; best shapes found; ±1.9 kJ/mol)

| isomer | energy |
|---|---|
| C=C(C)C1=C(C)CC1 | 0 |
| C=C(C)C1=CCC1C | 9 |
| C=C(C)C=C=C(C)C | 22 |
| C=C1CC=C1C(C)C | 24 |
| C=CC(C)=C=C(C)C | 27 |
| CC(C)=C1[C@H]2C[C@@]12C | 115 |

---

| isomer | energy |
|---|---|
| C=C(C)C(F)C(C)=N | 0 |
| C=C1CN[C@H](C)[C@H]1F | 0 |
| C/C=N/C/C(C)=C\F | 37 |
| C=CNC/C(C)=C\F | 57 |
| C[C@@H]1[C@@H](F)[C@@]2(C)CN12 | 94 |
| C=C1C[NH2+]C(C)[C-]1F | 250 |